[1,3] hydrogen shift, calculated (electronic energies, gas phase; closed-shell steps only; machine-learned potential)

(reaction energy; kJ/mol)
- CCC(=C=C(C)C)NO → CC/C(C=C(C)C)=N\O: -113 ± 3
- C=C1CC(C)=C1O → CC1=CC(C)=C1O: 145 ± 1
- CC(=O)CC1CN1 → C=C(O)CC1CN1: 35 ± 2
- OC1=C=NCCS1 → O=C1C=NCCS1: -206 ± 2
- COC(=O)C1CN1 → CO/C(O)=C1/CN1: 180 ± 2
- C/N=N/[Si@H]1C[C@@H](C)CCN1 → C=NN[Si@H]1C[C@@H](C)CCN1: -48 ± 3
- C=C=NC(=S)CC(C)=O → C=C=NC(=S)/C=C(/C)O: -21 ± 3
- C1N[C@H]1[C@H]1CO1 → C1O[C-]1C1C[NH2+]1: 287 ± 2
- CCCC(O)C=S → CCC/C(O)=C\S: -8 ± 2
- C=C(N)[BH2-][OH+]C(C)N → C=C(N)[BH2-]OC(C)[NH3+]: 15 ± 2